Loss of methane, calculated (gas phase, electronic energies; reactants and products apart; closed-shell steps only)

(barrier, reaction energy; eV)
- C=C1[C@H](C)NN[C@@H]1C → C.C=C1C=NNC1C: 4.29 ± 0.03, 0.07 ± 0.02
- CSCC(C)(O)SC → C.CSCC(=O)SC: 3.72 ± 0.02, 0.08 ± 0.02
- C[BH2-][NH+]1CC1C(C)(C)C → B[NH+]1[CH-]C1C(C)(C)C.C: 4.16 ± 0.03, 2.40 ± 0.03
- CC(=O)NNC(N)C(=O)O → C.NC(NN=C=O)C(=O)O: 3.81 ± 0.03, 1.03 ± 0.03
- C[C@@H](CCN)[C@@](C)(O)C#CN → C.CC(O)(C#CN)/C=C/CN: 4.16 ± 0.09, 0.93 ± 0.03
- BNC(=C)C → BN=C=C.C: 4.94 ± 0.02, 1.45 ± 0.02
- CC=C=C(O)CC(C)=N → C.C#CC(=O)CC(C)=N: 3.62 ± 0.03, 0.66 ± 0.03
- CC(=O)O.CP(C)C1=CC(=O)C=CC1=O → C.CP(C)C1=CC(=O)C=CC1=O.O=C=O: 2.87 ± 0.05, -0.29 ± 0.05
- CCC1(C)C=C1PS → C.CCC1=CC/1=P\S: 3.20 ± 0.02, 0.62 ± 0.02
- CC(O)(CO)C1CC1 → C.O=C(CO)C1CC1: 3.57 ± 0.01, 0.21 ± 0.01
- C=CCOCC(C)(S)OC → C.C=CCOCC(=S)OC: 3.86 ± 0.09, 0.33 ± 0.03
- C=C1OCC(C)(NF)C1=C=N → C.C=C1OCC(NF)=C1C#N: 3.73 ± 0.03, -0.22 ± 0.03
- C[SiH]1CCCN1 → C.C1CN=[SiH]C1: 3.92 ± 0.02, 2.43 ± 0.02